Calculated reactions, lowest barriers found (gas phase, electronic energies; products apart)

C[C@H](C(=O)CN)[C@@H](C)N
- C/C=C(\O)CN.CC=N: activation energy 176 ± 3 kJ/mol, ΔE = 111 ± 3 kJ/mol
- C/C=C(\O)CN.C=CN: activation energy 219 ± 3 kJ/mol, ΔE = 124 ± 3 kJ/mol
- C[C@@H](N)[C@H](C)[C@@]1(O)CN1: activation energy 265 ± 3 kJ/mol, ΔE = 91 ± 3 kJ/mol
- CC=N.CCC(=O)CN: activation energy 406 ± 3 kJ/mol, ΔE = 76 ± 3 kJ/mol

---

O=C1C(Br)CON1O
- [O-][N+]1=C(O)C(Br)CO1: activation energy 87 ± 2 kJ/mol, ΔE = 20 ± 2 kJ/mol  ([1,4] hydrogen shift)
- O=CC(Br)C(=O)NO: activation energy 200 ± 9 kJ/mol, ΔE = -149 ± 2 kJ/mol
- O=NC(=O)C(Br)CO: activation energy 200 ± 2 kJ/mol, ΔE = -34 ± 2 kJ/mol
- O[C@@]12ON1OC[C@@H]2Br: activation energy 207 ± 2 kJ/mol, ΔE = 20 ± 2 kJ/mol
- OC1=C(Br)CON1O: activation energy 332 ± 2 kJ/mol, ΔE = 53 ± 2 kJ/mol  ([1,3] hydrogen shift)

---

NCCC1(F)CN1
- [CH2-]/[NH+]=C(/F)CCN: activation energy 197 ± 2 kJ/mol, ΔE = 126 ± 2 kJ/mol  (ring opening)
- F.NCCC1=NC1: activation energy 221 ± 2 kJ/mol, ΔE = 76 ± 2 kJ/mol  (loss of hydrogen fluoride)
- C/N=C(\F)CCN: activation energy 252 ± 2 kJ/mol, ΔE = -82 ± 2 kJ/mol
- F.NC/C=C1/CN1: activation energy 259 ± 2 kJ/mol, ΔE = 107 ± 2 kJ/mol  (loss of hydrogen fluoride)
- C=CC1(F)CN1.N: activation energy 279 ± 2 kJ/mol, ΔE = 67 ± 2 kJ/mol  (loss of ammonia)
- N=C(CF)CCN: activation energy 279 ± 2 kJ/mol, ΔE = -59 ± 2 kJ/mol
- NC/C=C(\F)CN: activation energy 304 ± 2 kJ/mol, ΔE = -36 ± 2 kJ/mol
- NC/C=C(/F)CN: activation energy 310 ± 2 kJ/mol, ΔE = -30 ± 2 kJ/mol